Substituent effects on [R]C=CC(=O)OC with hydrogen chloride (addition), calculated (electronic energies, gas phase; relative to separate molecules; lowest routes found; machine-learned potential)

R = methoxy: CO/C=C/C(=O)OC.Cl → COC(=O)CC(Cl)OC

R,barrier / kJ/mol,reaction energy / kJ/mol
methoxy,109 ± 3,-67 ± 3
phenoxy,115 ± 4,-70 ± 4
hydroxy,127 ± 2,-75 ± 2
cyclobutyl,151 ± 3,-76 ± 3
4-chlorophenyl,157 ± 4,-56 ± 4
ethyl,161 ± 3,-74 ± 3
oxiranyl,171 ± 3,-72 ± 3
4-pyridyl,172 ± 4,-57 ± 4
H,178 ± 2,-76 ± 2
formyl,190 ± 3,-64 ± 3
carboxy,199 ± 3,-64 ± 3
cyano,210 ± 3,-52 ± 3
nitro,213 ± 3,-70 ± 3